Computed activation energies (electronic energies, gas phase; closed-shell steps only)

reactant: C=C(CN)O[CH:1]([Cl:2])[PH:3]C
product: C=C(CN)O/[CH:1]=[P:3]/C.[ClH:2]
bonds: broken C1-Cl2, P3-H4; formed Cl2-H4
barrier: 39.9 ± 0.6 kcal/mol

reactant: C[PH:4][CH:3](Cl)[O:2]C(CN)=[CH2:1]
product: C/[P:4]=[CH:3]\Cl.NCC([CH3:1])=[O:2]
bonds: broken O2-C3, P4-H5; formed C1-H5
barrier: 40.3 ± 0.6 kcal/mol

reactant: C[PH:4][CH:3](Cl)[O:2]C(CN)=[CH2:1]
product: C/[P:4]=[CH:3]/Cl.NCC([CH3:1])=[O:2]
bonds: broken O2-C3, P4-H5; formed C1-H5
barrier: 41.1 ± 0.7 kcal/mol

reactant: C[PH:3]C(Cl)O[C:2](CN)=[CH2:1]
product: C[P:3]1[C@@H](Cl)O[C@@H:2](CN)[CH2:1]1
bonds: broken P3-H4; formed C1-P3, C2-H4
barrier: 56.0 ± 0.7 kcal/mol

reactant: C=C(CN)[O:1][CH:2](Cl)[PH:3]C
product: C/[P:3]=[CH:2]\Cl.C=C(CN)[OH:1]
bonds: broken O1-C2, P3-H4; formed O1-H4
barrier: 60.5 ± 0.6 kcal/mol

reactant: C[PH:3]C(Cl)O[C:2](CN)=[CH2:1]
product: C[P:3]1[C@@H](Cl)O[C@H:2](CN)[CH2:1]1
bonds: broken P3-H4; formed C1-P3, C2-H4
barrier: 85.0 ± 0.7 kcal/mol

---

reactant: CC1(C)CC/[C:4]1=C(\[CH:2]=[CH2:1])[NH2:3]
product: CC1(C)CC[C@@:4]12C(=[NH:3])[C@H:2]2[CH3:1]
bonds: broken N3-H5; formed C1-H5, C2-C4
barrier: 66.7 ± 0.8 kcal/mol

reactant: CC1(C)C[CH2:2]/C1=C(/N)C=[CH2:1]
product: CC1(C)C[CH:2]=C1/C(N)=C/[CH3:1]
bonds: broken C2-H3; formed C1-H3
barrier: 69.5 ± 0.7 kcal/mol

reactant: C=C/C([NH2:1])=[C:2]1\CCC1(C)C
product: C=CC(=[NH:1])[CH:2]1CCC1(C)C
bonds: broken N1-H3; formed C2-H3
barrier: 87.9 ± 0.8 kcal/mol

---

reactant: C(=[CH:3][CH2:2][NH2:1])=[C:4]1CC1
product: C(#[CH:3])[CH:4]1CC1.[NH:1]=[CH2:2]
bonds: broken N1-H5, C2-C3; formed C4-H5
barrier: 47.2 ± 0.5 kcal/mol

reactant: NCC=[C:1]=C1[CH2:2][CH2:3]1
product: NC/C=[C:1]1/C(=[CH2:2])[CH2:3]1
bonds: broken C2-C3; formed C1-C3
barrier: 48.4 ± 2.1 kcal/mol

reactant: N[CH2:1]C=C=[C:2]1C[CH2:3]1
product: N/[CH:1]=C/C#[C:2]C[CH3:3]
bonds: broken C1-H4, C2-C3; formed C3-H4
barrier: 60.6 ± 0.5 kcal/mol

reactant: C(=C1CC1)=[CH:3][CH2:2][NH2:1]
product: C(=C1CC1)=[CH2:3].[NH:1]=[CH2:2]
bonds: broken N1-H4, C2-C3; formed C3-H4
barrier: 74.7 ± 0.5 kcal/mol

---

reactant: CCC/[C:1](C)=C(\Cl)N(C)[PH2:2]
product: CCC[CH:1](C)/C(Cl)=[N+](/C)[PH-:2]
bonds: broken P2-H3; formed C1-H3
barrier: 39.8 ± 0.7 kcal/mol

reactant: CCC/C(=C(\Cl)[N:2](C)[PH2:3])[CH3:1]
product: CCCC(/C(Cl)=[N:2]/C)=[CH2:1].[PH3:3]
bonds: broken C1-H4, N2-P3; formed P3-H4
barrier: 52.8 ± 2.1 kcal/mol

---

reactant: CC[C@H]1C[C@H]1[NH:1][CH2:2][OH:3]
product: CC[C@H]1C[C@H]1[NH2:1].[CH2:2]=[O:3]
bonds: broken N1-C2, O3-H4; formed N1-H4
barrier: 42.2 ± 0.6 kcal/mol

reactant: CC[C@H]1C[C@H]1[NH:1][CH2:2][OH:3]
product: CC[C@H]1C[C@H]1[N:1]=[CH2:2].[OH2:3]
bonds: broken N1-H4, C2-O3; formed O3-H4
barrier: 54.8 ± 0.6 kcal/mol

reactant: CC[C@@H]1[CH2:1][C@@H:2]1[NH:3]CO
product: CCC([CH3:1])/[CH:2]=[N:3]/CO
bonds: broken C1-C2, N3-H4; formed C1-H4
barrier: 62.2 ± 0.6 kcal/mol

reactant: CC[C@H:1]1[CH2:2][C@H:3]1NCO
product: CC[C:1](=[CH2:2])[CH2:3]NCO
bonds: broken C1-H4, C2-C3; formed C3-H4
barrier: 68.7 ± 0.6 kcal/mol

---

reactant: CC[N:1]1C(=[C:3]=O)C(C)[O:2]1
product: CC/[N:1]=C1/C(C)[O:2][C:3]1=O
bonds: broken N1-O2; formed O2-C3
barrier: 22.5 ± 2.1 kcal/mol

reactant: CC[N:1]1[O:2][CH:3](C)[C:4]1=C=O
product: CC[N:1]=[C:4]=C=O.C[CH:3]=[O:2]
bonds: broken N1-O2, C3-C4
barrier: 27.5 ± 2.1 kcal/mol